Calculated reaction path (gas phase, no zero-point energy; machine-learned potential, ±0.3 kcal/mol)

CC1=C=COCO1 → C=O.CC#CC=O (retro-[4+2] cycloaddition)

13
reactant, positions in Å
C -0.346 -1.823 -0.944
C -0.304 -0.661 -0.028
C -1.285 0.137 0.427
C -0.932 1.258 1.093
O 0.227 1.893 0.817
C 1.156 1.030 0.134
O 0.983 -0.332 0.427
H -1.368 -2.004 -1.262
H 0.029 -2.711 -0.434
H 0.291 -1.654 -1.813
H -1.471 1.726 1.904
H 2.139 1.317 0.487
H 1.032 1.205 -0.937

13
transition state, 19.7 kcal/mol above the reactant
C 0.725 0.227 1.929
C 0.050 0.505 0.658
C -0.365 1.374 -0.174
C -0.939 1.114 -1.426
O -0.483 0.235 -2.201
C 0.113 -1.220 -1.105
O -0.399 -1.116 0.045
H 0.047 -0.292 2.605
H 1.599 -0.402 1.776
H 1.027 1.168 2.383
H -1.822 1.666 -1.752
H 1.160 -0.967 -1.264
H -0.349 -1.922 -1.792

13
product, -11.8 kcal/mol relative to the reactant
C 0.015 0.391 2.090
C -0.273 0.809 0.727
C -0.487 1.097 -0.428
C -0.730 1.393 -1.818
O -0.557 0.580 -2.701
C 0.801 -1.785 -0.875
O 1.145 -2.129 0.229
H -0.912 0.235 2.638
H 0.575 -0.544 2.071
H 0.598 1.149 2.608
H -1.082 2.408 -2.044
H 1.475 -1.240 -1.552
H -0.205 -1.994 -1.264

Changing bonds at start, saddle and product (Å; atoms numbered as listed): C2–O7 1.40, 1.79, 3.30; O5–C6 1.44, 1.92, 3.28